Calculated relative energies of isomers, kcal/mol (gas phase, electronic energies; best shapes found)

C/C=C/CO < C=CCCO < CC1CCO1
0.0, 1.0 ± 0.2, 8.1 ± 0.2

COC(O)Cc1ccncc1 < CO[C@H]1CC2=CC=NC[C@@H]2O1 < CO[C@H]1C[C@@]2(C=CN=CC2)O1
0.0, 24.6 ± 0.8, 39.8 ± 0.8

C[C@H]1CO[C@H](S)[C@H]1O < CC(CO)COC=S < C[C@@H](CO)[C@H](O)C=S < CCCOC(S)C=O
0.0, 4.6 ± 0.6, 6.0 ± 0.6, 9.1 ± 0.6

COC(O)(C=O)CS(C)(=O)=O < CO[C@]1(CS(C)(=O)=O)O[C@H]1O < C=S1(=O)CC(O)(OC)C(O)O1 < COC1(O)C=S(C)(=O)OC1O < COC(O)(C=O)C=S(C)(=O)O < C=S(=O)(O)CC(O)(C=O)OC
0.0, 14.0 ± 0.8, 37.0 ± 0.8, 38.0 ± 0.8, 41.8 ± 0.8, 44.4 ± 0.8